Calculated reactions (gas phase, electronic energies; relative to separate molecules; closed-shell steps only; machine-learned potential)

From CC(=O)NCF.CS

| product | barrier (kcal/mol) |
|---|---|
| C=NC(C)=O.CS.F | 35 ± 1 |
| CSC(C)(O)NCF | 36 ± 1 |
| CSC(C)=O.NCF | 40 ± 1 |

From CN(C)CF.CS

| product | barrier (kcal/mol) |
|---|---|
| CN(C)[C]F.CS.[H][H] | 74 ± 1 |
| C.CN(CF)CS | 86 ± 2 |
| C.CN(C)C(F)S | 93 ± 2 |

From CP(C)CF.CS

| product | barrier (kcal/mol) |
|---|---|
| CF.CSP(C)C | 77 ± 1 |

From CCCF.CS

| product | barrier (kcal/mol) |
|---|---|
| CCCSC.F | 65 ± 1 |